Calculated start, saddle point and product (gas phase, no zero-point energy; from a machine-learned potential, ±0.5 kcal/mol)

CCCC(C)BO → BO.C=CCCC

20
reactant, positions in Å
C 1.10 -2.15 -0.05
C 1.48 -0.76 -0.55
C 0.82 0.37 0.23
C -0.71 0.34 0.25
C -1.32 0.34 -1.16
B -1.35 1.50 1.10
O -0.54 2.39 1.74
H 1.67 -2.92 -0.56
H 1.29 -2.24 1.02
H 0.04 -2.35 -0.22
H 1.23 -0.67 -1.61
H 2.56 -0.64 -0.49
H 1.15 1.33 -0.18
H 1.19 0.35 1.26
H -1.04 -0.58 0.75
H -2.41 0.38 -1.12
H -1.04 -0.56 -1.71
H -0.97 1.20 -1.73
H -2.54 1.62 1.20
H -1.04 3.05 2.23

20
transition state, 46.9 kcal/mol above the reactant
C 1.47 -2.21 0.27
C 1.67 -0.83 -0.32
C 0.78 0.25 0.30
C -0.68 -0.01 0.08
C -1.36 0.45 -1.05
B -1.66 1.40 0.49
O -0.79 2.51 0.69
H 2.16 -2.93 -0.16
H 1.62 -2.20 1.35
H 0.46 -2.58 0.09
H 1.49 -0.86 -1.40
H 2.71 -0.53 -0.19
H 1.04 1.23 -0.10
H 0.98 0.30 1.38
H -1.10 -0.89 0.56
H -2.48 1.57 -0.45
H -2.21 -0.08 -1.45
H -0.86 1.13 -1.73
H -2.38 0.95 1.33
H -1.29 3.33 0.70

20
product, +29.5 kcal/mol relative to the reactant
C 1.59 -2.26 0.43
C 1.80 -0.94 -0.29
C 0.71 0.09 -0.01
C -0.65 -0.34 -0.47
C -1.33 0.25 -1.45
B -2.03 1.95 1.07
O -0.98 2.81 1.07
H 2.42 -2.94 0.26
H 1.51 -2.10 1.51
H 0.68 -2.76 0.10
H 1.85 -1.12 -1.37
H 2.76 -0.51 0.00
H 0.96 1.04 -0.49
H 0.67 0.29 1.07
H -1.10 -1.19 0.04
H -2.98 2.16 0.38
H -2.31 -0.10 -1.76
H -0.92 1.10 -1.98
H -1.97 1.03 1.82
H -1.10 3.54 0.46

Bond lengths, start to saddle to product (Å; atoms in order): C4–B6 1.57, 1.76, 3.09; C5–H16 1.09, 1.70, 3.12; B6–H16 2.70, 1.25, 1.19